Computed reactions, easiest found (gas phase, electronic energies; products apart)

Start: C/N=C(/OCO)C(=N)NC
  C/N=C(N)\C(=N/C)OCO   Ea = 48.3 ± 0.7 kcal/mol; ΔE = +2.3 ± 0.7 kcal/mol
  C/N=C(/O)C(=N)NC.C=O   Ea = 51.9 ± 0.7 kcal/mol; ΔE = +13.7 ± 0.7 kcal/mol
  CN[C]C(=N)NC.O=CO   Ea = 74.9 ± 0.7 kcal/mol; ΔE = +31.4 ± 0.7 kcal/mol

---

Start: C[C@@H]1N(N)SCO[C@]1(C)F
  C[C@H](N=[NH2+])[C@@](C)(F)OC[S-]   Ea = 44.9 ± 2.1 kcal/mol; ΔE = +25.4 ± 0.7 kcal/mol
  C=C1OCSN(N)C1C.F   Ea = 54.1 ± 0.7 kcal/mol; ΔE = +21.6 ± 0.7 kcal/mol
  C=CC(C)(F)OCSNN   Ea = 76.8 ± 0.8 kcal/mol; ΔE = +17.2 ± 0.7 kcal/mol
  C/C(F)=C(\C)N(N)SCO   Ea = 84.6 ± 0.8 kcal/mol; ΔE = +17.1 ± 0.8 kcal/mol